Computed reactions, easiest found (electronic energies, gas phase; products apart; machine-learned potential, ±3 kJ/mol)

Reactions of B[C@@H](C)[C@@H]1N[C@@]12CNOC2

| product | reaction energy (kJ/mol) | barrier (kJ/mol) |
|---|---|---|
| BNC1(/C=C\C)CNOC1 | -187 | 76 |
| B/C(C)=C\C1(N)CNOC1 | -60 | 197 |
| B[C@@H](C)[C@H](N)C1=CONC1 | -56 | 287 |
| B[C@@H](C)[C@H](N)C1=CNOC1 | -40 | 306 |
| BCC.C1=NC12CNOC2 | +133 | 404 |